Isomers, calculated energies in kcal/mol (gas phase, no zero-point energy; best shapes found)

[C-]#[N+]C1(Cl)C=C1 < ClC1=CC=C=N1 < ClC1=NC=C=C1 < ClC1C#[N+][C-]=C1
0.0, 9.9 ± 2.0, 11.7 ± 2.1, 38.8 ± 2.0

CC=C=C(C)C#N < CC#CC(C)=C=N < CC#CC1(C)C=N1
0.0, 23.8 ± 0.5, 41.3 ± 0.5